Retro-[4+2] cycloaddition, calculated (electronic energies, gas phase; products apart; closed-shell steps only; ±0.03 eV)

barrier, reaction energy in eV
SC1CC=C=NO1>>C=CC#N.O=CS  0.11  -3.05
CC1=C=CNOC1>>C=O.CC#CC=N  0.67  -1.33
OCC1=C=CCC(F)O1>>C=CC#CCO.O=CF  1.22  -0.25
CSC1=CC(C)PCO1>>C/C=C/C(=O)SC.C=P  1.29  +0.68
C=NC1N=C(C)OCO1>>C=N/C=N/C(C)=O.C=O  1.36  +0.92
NC1=CSCOC1>>C=C(N)C=S.C=O  1.64  +0.91
CNC1=C=NCCO1>>C=NC#CNC.C=O  1.75  +0.87
COC1OCC=NC1=S>>C=CN=C=S.COC=O  1.99  -0.46
ON1C=COCC1>>C=C.O=C/C=N/O  2.17  +0.55
CC1(CF)CCOC=N1>>C/C(CF)=N\C=O.C=C  2.49  +1.41